Easiest reactions found, calculated (gas phase, electronic energies; products apart, ions in contact; machine-learned potential)

reaction, reaction energy, barrier (kcal/mol)
C#CCC(=N)N(C)CC>>C=C=C.CCN(C)C#N  17 ± 1  53 ± 1
C#CCC(=N)N(C)CC>>C#CCC#N.CCNC  17 ± 1  65 ± 1
C#CCC(=N)N(C)CC>>C#CCC(=N)NC.C=C  19 ± 1  79 ± 1
C#CCC(=N)N(C)CC>>CCN(C)C(=N)C1=CC1  17 ± 1  86 ± 1
C#CCC(=N)N(C)CC>>C=C1CC(N(C)CC)=N1  -10 ± 1  87 ± 2
C#CCC(=N)N(C)CC>>C#CC.CCN(C)C#N  16 ± 1  101 ± 1
C=C1NO/C1=C(\C)N=C=N>>C=C([NH-])C(=O)/C(C)=N/C#[NH+]  -11 ± 2  24 ± 2
C=C1NO/C1=C(\C)N=C=N>>C=C([NH-])C(=O)/C(C)=N\C#[NH+]  -13 ± 2  28 ± 2
C=C1NO/C1=C(\C)N=C=N>>C=C1NOC1/C(C)=N\C#N  -4 ± 1  55 ± 1
C/C(=C\Br)CC=C=S>>C[C@@]12C[C@@H]1C(=S)[C@H]2Br  4 ± 1  27 ± 1
C/C(=C\Br)CC=C=S>>C#CSC(Br)C(=C)C  17 ± 1  38 ± 1
C/C(=C\Br)CC=C=S>>C/C(=C\Br)CC#CS  12 ± 1  58 ± 1
C/C=N/C(C)=C=C=C=N>>CC1=NC(C)C(=N)C#C1  1 ± 1  29 ± 1
C/C=N/C(C)=C=C=C=N>>CC1=C=C(C#[NH+])C(C)[N-]1  10 ± 1  38 ± 1
C/C=N/C(C)=C=C=C=N>>CC1=NC(C)N[C]C#C1  30 ± 1  46 ± 1
C/C=N/C(C)=C=C=C=N>>C=C/N=C(/C)C=C=C=N  -5 ± 1  61 ± 1
S=CCC1NNSS1>>S=CC/C=[NH+]\NS[S-]  29 ± 1  36 ± 1
S=CCC1NNSS1>>S=C/C=C/NNSS  8 ± 1  48 ± 1
S=CCC1NNSS1>>S=CCC(S)NN=S  14 ± 1  49 ± 2
S=CCC1NNSS1>>C#[S+].C=CNNS[S-]  70 ± 2  75 ± 2
CS[C@@H](C)[C@](N)(F)SC(C)C>>CSC(C)C(=N)SC(C)C.F  7 ± 1  38 ± 1
CS[C@@H](C)[C@](N)(F)SC(C)C>>CS/C(C)=C(\N)SC(C)C.F  8 ± 1  72 ± 1
CS[C@@H](C)[C@](N)(F)SC(C)C>>CS[C-](C)C([NH3+])(F)SC(C)C  69 ± 1  73 ± 1
CS[C@@H](C)[C@](N)(F)SC(C)C>>CC(C)SC(=N)F.CCSC  14 ± 1  99 ± 1